Isomers, calculated energies in kcal/mol (gas phase, no zero-point energy; best shapes found; from a machine-learned potential)

| isomer | energy |
|---|---|
| C[C@@H](CC#N)[C@H](O)C=O | 0 |
| C[C@H]1C[C@@]12N=C(O)CO2 | 17 ± 1 |
| C=[O+][C-]1CC(C)C(O)=N1 | 53 ± 1 |
| C[C@H]1CC2=N[C@]1(O)CO2 | 75 ± 1 |
| C[C@H]1C=C2N[C@]1(O)CO2 | 78 ± 1 |

| isomer | energy |
|---|---|
| C=C[C@]1([C@@H](O)CBr)C=NCN1 | 0 |
| C[C@@H]1N2CN=C[C@@]12[C@@H](O)CBr | 5 ± 1 |
| C/C=C(\C=N/C=N)C(O)CBr | 8 ± 1 |
| C=C[C@](C=N)(N=C)[C@@H](O)CBr | 17 ± 1 |

| isomer | energy |
|---|---|
| C[C@H]1C[C@@H](O)O/C1=C(/S)C#N | 0 |
| CC(C)C(OC=O)C(=S)C#N | 5 ± 1 |
| C[C@H]1C[C@@H](O)O[C@H]1C(=S)C#N | 9 ± 1 |
| C[C@@H](CC=O)[C@@H](O)C(=S)C#N | 15 ± 1 |
| CC(CCO)C(=O)C(=S)C#N | 19 ± 1 |
| C[C@@H](/C=C\O)[C@@H](O)C(=S)C#N | 24 ± 1 |
| C=CCC(O)O/C=C(/S)C#N | 24 ± 1 |

| isomer | energy |
|---|---|
| CC(C)C(=C=O)CCP | 0 |
| CC(C)=C=C(O)CCP | 16 ± 1 |
| CC1(C)C(=O)C1CCP | 17 ± 1 |
| CC(C)C(O)=C=CCP | 18 ± 1 |
| CC1(C)C(O)=C1CCP | 37 ± 1 |
| CC(C)=C([C]O)CCP | 45 ± 1 |

| isomer | energy |
|---|---|
| N#CC1=NC(=O)N=C1 | 0 |
| N#CN=C=CN=C=O | 21 ± 1 |
| N#C[N+]1=C=CN=C1[O-] | 47 ± 1 |
| [C-]#[N+]C(=O)N([CH])C#N | 80 ± 1 |
| N#Cn1c#c[nH]c1=O | 88 ± 2 |
| N#COC1=NC=C=N1 | 91 ± 2 |

| isomer | energy |
|---|---|
| C[C@H]1CS[C@@H](N)[C@@H]1F | 0 |
| C[C@H]1CS[C@@]1(F)CN | 12 ± 1 |
| CC(CS)/C(F)=C/N | 15 ± 1 |
| C[C@H](CS)[C@H](F)[C]N | 44 ± 1 |